Calculated reactions, lowest barriers found (gas phase, electronic energies; products apart)

From C=NCCC#N

| product | barrier (kJ/mol) | reaction energy (kJ/mol) | kind |
|---|---|---|---|
| C=C=NCN=C | 206 ± 2 | 128 ± 2 | [3,3] sigmatropic shift |
| C=CC#N.C=N | 251 ± 2 | 93 ± 2 |  |
| CN1CC1C#N | 329 ± 9 | 70 ± 2 |  |
| C#N.C=CN=C | 385 ± 9 | 118 ± 2 | loss of hydrogen cyanide |
| C=NCC=C=N | 388 ± 2 | 117 ± 2 |  |
| N=C1CC=NC1 | 494 ± 9 | -13 ± 2 |  |

From COC1CC[C+](C)C1

| product | barrier (kJ/mol) | reaction energy (kJ/mol) | kind |
|---|---|---|---|
| C=C(C)CC/C=[O+]/C | 36 ± 1 | 11 ± 1 | ring opening |
| C/[O+]=C1/CCC(C)C1 | 107 ± 1 | -103 ± 1 | hydrogen shift |
| CO[C@@H]1[CH+]C[C@@H](C)C1 | 137 ± 1 | 103 ± 1 | hydrogen shift |
| COC1CC[CH+]CC1 | 151 ± 1 | 32 ± 1 |  |
| C=C(C)CC1C[O+]1C | 169 ± 1 | 102 ± 1 | [1,5] shift of a group |